Lowest calculated barriers found (gas phase, electronic energies; relative to separate molecules; products apart, ions in contact; closed-shell steps only)

C1OC(ON2NO2)O1.CC[C@H]1S[C@H]1C
1. CC[C@H]1S[C@H]1C.N1=N[OH+]1.[O-]C1OCO1; barrier 43.1 ± 1.0 kcal/mol   reaction energy 24.4 ± 1.0 kcal/mol

---

CCC1[BH-]([n+]2c(C)coc2O)C1=O
1. CCCC(=O)Bn1c(C)coc1=O; barrier 4.0 ± 0.9 kcal/mol   reaction energy -47.2 ± 0.9 kcal/mol

---

C/C=C(\N(C)C)C(C)(N)S
1. C/C=C(\N(C)C)C(C)([NH3+])[S-]; barrier 32.2 ± 0.7 kcal/mol   reaction energy 15.6 ± 0.7 kcal/mol  ([1,3] hydrogen shift)
2. C/C=C\N(C)C.CC(N)=S; barrier 67.5 ± 0.7 kcal/mol   reaction energy 1.6 ± 0.7 kcal/mol

---

O=C1OC2=CC1(F)S2
1. O=C1C=C(F)S1.[C-]#[O+]; barrier 3.9 ± 2.1 kcal/mol   reaction energy -78.6 ± 2.1 kcal/mol  (retro-[4+1] cycloaddition)
2. O=C1OC(=S)C=C1F; barrier 4.9 ± 2.1 kcal/mol   reaction energy -101.5 ± 2.1 kcal/mol  (ring opening)